Calculated barriers for different R in [R]C=C=C with ozone ([3+2] cycloaddition) (gas phase, no zero-point energy; relative to separate molecules; lowest routes found; ±0.7 kcal/mol)

R = dihydroxyboryl: C=C=CB(O)O.O=[O+][O-] → OB(O)/C=C1\COOO1

| R | barrier relative to R = H (kcal/mol) | reaction energy (kcal/mol) |
|---|---|---|
| hydroxy | -1 | -66 |
| ethyl | 0 | -67 |
| isopropenyl | 0 | -66 |
| 2-oxopropyl | 0 | -68 |
| allyl | 0 | -67 |
| H | 0 | -68 |
| silyl | 1 | -67 |
| dihydroxyboryl | 1 | -69 |
| formyl | 3 | -70 |
(R = H: 6 kcal/mol)